Retro-[2+2] cycloaddition, calculated barrier and reaction energy (gas phase, no zero-point energy; products apart; closed-shell steps only)

barrier, reaction energy in kcal/mol
C1COC2(N1)NCS2>>C=N.S=C1NCCO1  37.5 ± 0.6  2.4 ± 0.6
C[SiH2][C@@]1(C)NO[C@@]1(N)O>>C[SiH2]C(C)=N.NC(=O)O  39.5 ± 2.1  -53.4 ± 0.6
CC[C@@]1(P)C[C@H](C)C1=O>>C=C(P)CC.CC=C=O  52.3 ± 0.6  27.6 ± 0.6
CCCN1CNC1C>>C=NCCC.CC=N  56.9 ± 2.1  4.9 ± 0.6
C[C@@H]1[C@@H]([C@H](O)CC#N)S[C@H]1F>>C/C=C/C(O)CC#N.FC=S  65.1 ± 2.1  28.1 ± 0.8
CN1C(F)C(C)(C)C1(C)C>>C/N=C/F.CC(C)=C(C)C  67.5 ± 2.1  17.4 ± 0.7